Calculated reaction energies (electronic energies, gas phase; products apart; closed-shell steps only; from a machine-learned potential, ±3 kJ/mol)

# COC#CC(C[SiH3])N1CC1
- CO[C][C@H]1[SiH2]C[C@@H]1N1CC1: energy change 33 kJ/mol
- C1=NC1.COC=C=CC[SiH3]: energy change 80 kJ/mol
- CC(=C=O)C(C[SiH3])N1CC1: energy change -173 kJ/mol  ([1,3] shift of a group)
- C=[SiH2].COC=C=CN1CC1: energy change 142 kJ/mol
- CC/N=C(\C#COC)C[SiH3]: energy change -99 kJ/mol

* * *

# CON(P)C/C=C(\C)Br
- C/C(Br)=C\CN=P.CO: energy change -60 kJ/mol  (loss of methanol)
- C/C(Br)=C\CNP.C=O: energy change -92 kJ/mol  (loss of formaldehyde)

* * *

# C[C@H](N)C[C@@H](N)N=O
- C[C@H]1C[C@@H](N)N(O)N1: energy change -10 kJ/mol
- C[C@H](N)[CH-][C@@H]([NH3+])N=O: energy change 264 kJ/mol  ([1,3] hydrogen shift)
- C=CCC(N)N=O.N: energy change 73 kJ/mol  (loss of ammonia)
- C.N=CCC(N)N=O: energy change 77 kJ/mol  (loss of methane)
- CC(N)N=O.CC=N: energy change 74 kJ/mol

* * *

# CCC1NOC1=O
- CCC=N.O=C=O: energy change -212 kJ/mol  (retro-[2+2] cycloaddition)
- CC/C(=C\[O-])[NH+]=O: energy change 30 kJ/mol
- CCC(=C=O)NO: energy change 91 kJ/mol
- CC[C@H]1N2O[C@]12O: energy change 183 kJ/mol

* * *

# O=C=C=C1COC(S)O1
- O=C=CC(=O)COC=S: energy change -89 kJ/mol
- O=C=C=C(O)COC=S: energy change 2 kJ/mol
- O=C=C=C(CO)OC=S: energy change 49 kJ/mol
- O=C=C1CC1=O.O=CS: energy change 88 kJ/mol
- O=C=C=CCOC(=O)S: energy change -37 kJ/mol

* * *

# N#C[C@]1(S)CS[C@@H](Br)C1
- Br.N#CC1(S)C=CSC1: energy change 69 kJ/mol  (loss of hydrogen bromide)
- N=C1S[C@]12CS[C@@H](Br)C2: energy change 62 kJ/mol
- S=C1CSC(Br)C1.[C-]#[NH+]: energy change 149 kJ/mol